Calculated start, saddle point and product (gas phase, electronic energies; ±0.6 kcal/mol)

CC1(Cl)OCCO1 → C=C1OCCO1.Cl (loss of hydrogen chloride)

14
reactant, positions in Å
C -1.523 -0.397 0.431
O -0.230 -0.457 1.036
C 0.611 0.236 0.202
C 2.050 -0.112 0.423
O 0.209 -0.010 -1.088
C -1.215 -0.132 -1.053
Cl 0.388 2.056 0.539
H -2.016 -1.346 0.615
H -2.096 0.415 0.874
H 2.175 -1.176 0.235
H 2.668 0.460 -0.261
H 2.329 0.120 1.446
H -1.489 -0.952 -1.708
H -1.672 0.793 -1.399

14
transition state, 27.9 kcal/mol above the reactant
C -1.504 -0.449 0.243
O -0.244 -0.960 0.749
C 0.709 -0.481 -0.005
C 1.985 -0.224 0.485
O 0.303 -0.023 -1.158
C -1.145 -0.042 -1.181
Cl 0.491 2.199 1.326
H -2.234 -1.246 0.308
H -1.764 0.403 0.863
H 2.274 -0.791 1.357
H 2.741 -0.008 -0.254
H 1.511 0.919 0.928
H -1.454 -0.759 -1.937
H -1.476 0.960 -1.431

14
product, 17.4 kcal/mol relative to the reactant
C -1.484 -0.438 0.213
O -0.267 -1.006 0.710
C 0.745 -0.477 -0.014
C 2.025 -0.488 0.362
O 0.289 0.107 -1.145
C -1.121 -0.128 -1.226
Cl 0.582 2.477 1.612
H -2.272 -1.175 0.322
H -1.716 0.463 0.779
H 2.297 -0.952 1.294
H 2.778 -0.115 -0.309
H 1.232 1.435 1.201
H -1.306 -0.971 -1.890
H -1.592 0.769 -1.614

Bond lengths, start to saddle to product (Å; atoms in order): C3-Cl7 1.86, 3.00, 3.38; C4-H12 1.09, 1.31, 2.24; Cl7-H12 2.89, 1.68, 1.29


CC1(N=O)CC=C(Cl)O1 → C[C@]12C=C[C@](Cl)(ON1)O2

15
reactant, positions in Å
C -1.937 -0.123 0.335
C -0.545 -0.027 -0.229
N -0.682 0.378 -1.688
O -0.069 -0.318 -2.448
C 0.390 1.030 0.384
C 1.698 0.292 0.375
C 1.435 -0.980 0.089
Cl 2.482 -2.310 -0.021
O 0.119 -1.275 -0.123
H -2.489 -0.918 -0.164
H -2.459 0.818 0.185
H -1.884 -0.343 1.399
H 0.389 1.934 -0.228
H 0.068 1.305 1.390
H 2.670 0.699 0.585

15
transition state, 34.7 kcal/mol above the reactant
C -1.928 -0.175 0.506
C -0.509 -0.121 0.066
N -0.359 0.331 -1.502
O 0.441 -0.366 -2.104
C 0.445 0.983 0.350
C 1.725 0.331 0.381
C 1.488 -0.987 0.178
Cl 2.578 -2.275 0.056
O 0.175 -1.326 0.197
H -2.434 -1.007 0.021
H -2.426 0.750 0.220
H -1.996 -0.294 1.586
H 0.169 1.397 -1.009
H 0.180 1.885 0.883
H 2.696 0.785 0.446

15
product, -1.2 kcal/mol relative to the reactant
C -1.940 -0.022 0.502
C -0.507 -0.049 0.086
N -0.340 0.042 -1.413
O 0.974 -0.555 -1.597
C 0.498 0.920 0.682
C 1.690 0.355 0.468
C 1.343 -0.921 -0.257
Cl 2.509 -2.194 -0.309
O 0.119 -1.306 0.305
H -2.483 -0.806 -0.018
H -2.380 0.941 0.251
H -2.013 -0.172 1.577
H -0.178 1.022 -1.646
H 0.268 1.910 1.048
H 2.686 0.744 0.594

Changing bonds at start, saddle and product (Å; atoms numbered as listed): C5-H13 1.09, 1.45, 2.43; N3-H13 2.39, 1.29, 1.02; O4-C7 3.02, 2.59, 1.44


C=C(O)CC=C=C=C(C)OC → COC(C)=C=C1CCC(=O)C1

23
reactant, positions in Å
C -2.575 -1.082 -1.975
C -2.180 0.078 -1.451
O -1.273 0.852 -2.122
C -2.720 0.658 -0.180
C -1.653 1.013 0.831
C -0.414 0.549 0.774
C 0.763 0.104 0.654
C 1.967 -0.413 0.432
C 2.290 -1.290 -0.729
O 3.038 -0.203 1.233
C 2.794 0.609 2.374
H -3.327 -1.669 -1.475
H -2.164 -1.434 -2.909
H -0.859 1.447 -1.490
H -3.428 -0.047 0.259
H -3.283 1.566 -0.420
H -1.936 1.664 1.649
H 2.659 -2.251 -0.372
H 1.405 -1.444 -1.340
H 3.073 -0.834 -1.332
H 3.742 0.690 2.893
H 2.441 1.595 2.072
H 2.047 0.145 3.018

23
transition state, 48.1 kcal/mol above the reactant
C -1.830 -0.499 -2.446
C -2.047 0.627 -1.704
O -1.740 1.830 -2.050
C -2.583 0.573 -0.287
C -1.543 1.463 0.445
C -0.386 0.731 0.738
C 0.628 0.026 0.812
C 1.672 -0.834 0.724
C 1.581 -2.109 -0.034
O 2.845 -0.623 1.310
C 2.999 0.629 1.986
H -2.209 -1.453 -2.112
H -1.386 -0.421 -3.428
H -1.314 2.127 -0.507
H -2.655 -0.431 0.126
H -3.554 1.066 -0.236
H -1.886 2.109 1.249
H 1.361 -2.930 0.651
H 0.782 -2.043 -0.768
H 2.531 -2.319 -0.522
H 4.020 0.644 2.347
H 2.825 1.446 1.288
H 2.296 0.698 2.813

23
product, -32.6 kcal/mol relative to the reactant
C -0.456 0.907 -1.692
C -1.907 1.336 -1.871
O -2.418 1.650 -2.916
C -2.607 1.300 -0.519
C -1.482 1.163 0.509
C -0.382 0.447 -0.256
C 0.429 -0.459 0.226
C 1.212 -1.403 0.702
C 0.873 -2.858 0.717
O 2.445 -1.173 1.244
C 2.844 0.185 1.257
H -0.168 0.155 -2.423
H 0.169 1.790 -1.855
H -1.129 2.153 0.808
H -3.244 0.412 -0.520
H -3.248 2.169 -0.394
H -1.768 0.623 1.408
H 0.903 -3.234 1.739
H -0.118 -3.021 0.304
H 1.603 -3.416 0.132
H 3.831 0.211 1.708
H 2.885 0.583 0.241
H 2.147 0.786 1.843

Changing bonds at start, saddle and product (Å; atoms numbered as listed): O3-H14 0.96, 1.63, 3.97; C1-C6 3.86, 3.71, 1.51; C5-H14 2.49, 1.18, 1.09